Calculated reactions (electronic energies, gas phase; relative to the pair in contact; ±0.5 kcal/mol)

product, barrier (kcal/mol)

**CCl.[OH-]**
CO.[Cl-]	2  (substitution at carbon)
O.[CH2-]Cl	4  (hydrogen transfer between molecules)

* * *

**O=CCCl.[OH-]**
[O-]C(O)CCl	2  (addition)
C=C=O.O.[Cl-]	5  (loss of chloride)

* * *

**ClCCc1ccccc1.[OH-]**
OCCc1ccccc1.[Cl-]	7  (substitution at carbon)
Cl[CH-]Cc1ccccc1.O	9  (hydrogen transfer between molecules)
ClCCc1[c-]cccc1.O	11  (hydrogen transfer between molecules)
C=Cc1ccccc1.O.[Cl-]	11  (loss of chloride)
ClCCc1cc[c-]cc1.O	14  (hydrogen transfer between molecules)
ClCCc1c[c-]ccc1.O	17  (hydrogen transfer between molecules)

* * *

**C=CCCCl.[OH-]**
C=CC=C.O.[Cl-]	5  (loss of chloride)
C=CCCO.[Cl-]	7  (substitution at carbon)
C=CC[CH-]Cl.O	9  (hydrogen transfer between molecules)
C=[C-]CCCl.O	9  (hydrogen transfer between molecules)
O.[CH-]=CCCCl	13  (hydrogen transfer between molecules)
[CH2-]C(O)CCCl	14  (addition)